Isomers, calculated energies in kcal/mol (gas phase, electronic energies; best shapes found; ±0.6 kcal/mol)

isomer,energy
C[C@H]1O[C@H]2C[SiH2][C@@H]1S2,0
CC(=O)C[SiH2]CC=S,3
CC(=O)C[SiH2]/C=C/S,5
CC1=C[SiH2]CC(S)O1,6
CC(=O)C[SiH2]/C=C\S,7
C/C(O)=C/[SiH2]CC=S,13

---

isomer,energy
N/C=C/C1=NCC(O)(O)C1N,0
N/C=C/C(=C\N)NCC(=O)O,2
CNC(=C=CN)C(N)C(=O)O,19
NC=C=C1NCC(O)(O)C1N,22
N/C=C/[C-]1[NH+]=CC(O)(O)C1N,36
N=CC#CNCC(O)(O)CN,39

---

isomer,energy
CCC/C(=C\CC=O)OC,0
CC[C@H]1C(OC)=CO[C@H]1C,2
C=CO/C=C(\CCC)OC,19

---

isomer,energy
CC[Si@@]1(C)CC[C@H](ON)O1,0
CC[Si@H]1CCC[C@H](ON)O1,9
CC[SiH](CCCC=O)ON,20